Calculated reaction energies (gas phase, no zero-point energy; closed-shell steps only; ±0.7 kcal/mol)

{
 "reactant": "COOc1ncccc1C",
 "reactions_kcal_mol": [
  {
   "product": "C=C1C=CCN=C1OOC",
   "reaction_energy": 26,
   "type": "[1,5] hydrogen shift"
  }
 ]
}

{
 "reactant": "Oc1cccnc1C1CO1",
 "reactions_kcal_mol": [
  {
   "product": "O=C1C=CC=N/C1=C/CO",
   "reaction_energy": 5
  },
  {
   "product": "O=CCc1ncccc1O",
   "reaction_energy": -21
  },
  {
   "product": "CO/C=C1\\N=CC=CC1=O",
   "reaction_energy": 9
  },
  {
   "product": "OC1=CC2C=NC1=CCO2",
   "reaction_energy": 63,
   "type": "[1,5] shift of a group"
  }
 ]
}

{
 "reactant": "CC(=O)c1ccccn1",
 "reactions_kcal_mol": [
  {
   "product": "C=C(O)c1ccccn1",
   "reaction_energy": 8,
   "type": "[1,3] hydrogen shift"
  },
  {
   "product": "CC(=O)C1=NC=C=CC1",
   "reaction_energy": 77
  }
 ]
}

{
 "reactant": "CC#Cc1cccnc1SC",
 "reactions_kcal_mol": [
  {
   "product": "CC(C)=C=C1C=CC=NC1=S",
   "reaction_energy": 21,
   "type": "[1,5] shift of a group"
  }
 ]
}

{
 "reactant": "N#Cc1ccc(-c2ncccc2CCl)cc1",
 "reactions_kcal_mol": [
  {
   "product": "C=c1cccn/c1=C1\\C=CC(C#N)=CC1Cl",
   "reaction_energy": 50,
   "type": "[1,5] shift of a group"
  }
 ]
}

{
 "reactant": "C#Cc1cccnc1O[N+](=O)[O-]",
 "reactions_kcal_mol": [
  {
   "product": "O=NOC=C=C1C=CC=NC1=O",
   "reaction_energy": -12,
   "type": "[2,5] sigmatropic shift"
  },
  {
   "product": "C#CC1(ON=O)C=CC=NC1=O",
   "reaction_energy": 1,
   "type": "[2,3] sigmatropic shift"
  }
 ]
}